Computed reactions and their energies (gas phase, electronic energies; reactants and products apart; machine-learned potential, ±0.8 kcal/mol)

Reactant: C/C(F)=C(/N)Cl.CC1=C(C=N)C1
Product: C[C@H]1C[C@]1(C=N)[C@@](C)(F)C(=N)Cl
Reaction energy: -53 kcal/mol

Reactant: C/C(F)=C(/N)Cl.CC1=C(C=N)C1
Product: C[C@]1(F)NC=C2C[C@]2(C)[C@]1(N)Cl
Reaction energy: -43 kcal/mol

---

Reactant: CCC([SiH3])OCO
Product: CCC1OCO[SiH2]1.[H][H]
Reaction energy: -9 kcal/mol

Reactant: CCC([SiH3])OCO
Product: C=O.CCC(O)[SiH3]
Reaction energy: 18 kcal/mol

Reactant: CCC([SiH3])OCO
Product: CCC[SiH2]OCO
Reaction energy: -42 kcal/mol

Reactant: CCC([SiH3])OCO
Product: CCCOCO[SiH3]
Reaction energy: -26 kcal/mol

Reactant: CCC([SiH3])OCO
Product: O.[SiH3]C1CCCO1
Reaction energy: 1 kcal/mol

---

Reactant: C[C@H]1C=C(S)C(=O)[C@@](C)(F)O1
Product: C[C@@H]1O[C@](C)(F)[C@]2(O)C(=S)[C@H]12
Reaction energy: 33 kcal/mol

Reactant: C[C@H]1C=C(S)C(=O)[C@@](C)(F)O1
Product: C[C@@H]1O[C@](C)(F)C(O)=C2S[C@@H]21
Reaction energy: 30 kcal/mol

Reactant: C[C@H]1C=C(S)C(=O)[C@@](C)(F)O1
Product: C/C=C/C(S)=C=O.CC(=O)F
Reaction energy: 26 kcal/mol

Reactant: C[C@H]1C=C(S)C(=O)[C@@](C)(F)O1
Product: C[C@H]1CC(=S)C(=O)[C@@](C)(F)O1
Reaction energy: 7 kcal/mol

Reactant: C[C@H]1C=C(S)C(=O)[C@@](C)(F)O1
Product: C=C/C=C(/S)C(=O)C(C)(O)F
Reaction energy: 15 kcal/mol

---

Reactant: CCC1ON(C)/C1=N\C
Product: C=N/C(=N\C)C(O)CC
Reaction energy: -40 kcal/mol